Easiest reactions found, calculated (gas phase, no zero-point energy)

reaction, barrier, reaction energy (kcal/mol)
C=C[Si](C)(C)/C(C)=N\C -> C=N[C@]1(C)[C@H](C)[Si]1(C)C | 45.7 ± 0.6 | 14.3 ± 0.7
C=C[Si](C)(C)/C(C)=N\C -> C=N[C@]1(C)[C@@H](C)[Si]1(C)C | 57.3 ± 2.1 | 14.5 ± 0.7
C=C[Si](C)(C)/C(C)=N\C -> C=C[Si](C)(C)C(=C)NC | 61.3 ± 0.6 | -1.0 ± 0.6